Computed reactions, easiest found (gas phase, electronic energies; reactants and products apart; machine-learned potential)

Reactions of C[SiH2]C1=CN1.OC=C=C=CF
- C[SiH2]C1=NC1C(=C\O)/C=C/F: barrier 35 ± 3 kJ/mol, ΔE = -356 ± 3 kJ/mol
- C[Si@@H](C1=CN1)[C@@H](F)C#CCO: barrier 159 ± 3 kJ/mol, ΔE = -143 ± 3 kJ/mol
- C[Si@@H](C1=CN1)[C@H](O)C#CCF: barrier 162 ± 3 kJ/mol, ΔE = -160 ± 3 kJ/mol
Reactions of C=CC(C)(O)CC(C)=S
- C=C[C@@]1(C)C[C@@](C)(S)O1: barrier 183 ± 3 kJ/mol, ΔE = 31 ± 3 kJ/mol
- C=C1CC(C)(O)CCS1: barrier 193 ± 3 kJ/mol, ΔE = -71 ± 3 kJ/mol
- CC1=C[C@@](C)(O)[C@H](C)S1: barrier 221 ± 3 kJ/mol, ΔE = -84 ± 3 kJ/mol
- CC1=CC(C)(O)CCS1: barrier 266 ± 3 kJ/mol, ΔE = -84 ± 3 kJ/mol
- C=CC(=C)CC(C)=S.O: barrier 304 ± 3 kJ/mol, ΔE = 57 ± 3 kJ/mol
- CC(=S)C[C@@]1(C)O[C@@H]1C: barrier 308 ± 3 kJ/mol, ΔE = 35 ± 3 kJ/mol
- C.C=CC(=O)CC(C)=S: barrier 365 ± 3 kJ/mol, ΔE = 37 ± 3 kJ/mol
- C=C.CC(=O)CC(C)=S: barrier 384 ± 3 kJ/mol, ΔE = 55 ± 3 kJ/mol
Reactions of FC1=C(C=S)OCC1
- FC12CCOC1=CS2: barrier 172 ± 9 kJ/mol, ΔE = 57 ± 2 kJ/mol
- O=C(C=S)C1(F)CC1: barrier 251 ± 9 kJ/mol, ΔE = 34 ± 2 kJ/mol
- FC1=CCO/C1=C\S: barrier 260 ± 2 kJ/mol, ΔE = -21 ± 2 kJ/mol
Reactions of C=C(C)C(C)(Cl)CC
- C=C(C)C(=C)CC.Cl: barrier 189 ± 2 kJ/mol, ΔE = 70 ± 2 kJ/mol
- C=C(C)/C(C)=C\C.Cl: barrier 215 ± 2 kJ/mol, ΔE = 73 ± 2 kJ/mol
- C=C(C)/C(C)=C/C.Cl: barrier 216 ± 2 kJ/mol, ΔE = 64 ± 2 kJ/mol
- C=C.CC(C)=C(C)Cl: barrier 249 ± 2 kJ/mol, ΔE = 106 ± 2 kJ/mol
- C[C@@H]1CCC[C@]1(C)Cl: barrier 427 ± 3 kJ/mol, ΔE = -72 ± 2 kJ/mol